Isomers, calculated energies in kcal/mol (gas phase, no zero-point energy; best shapes found; machine-learned potential, ±0.6 kcal/mol)

CC(=O)/C=C(/[O-])CCN < CC(=O)C/C([O-])=C/CN < C=C([O-])CC(=O)CCN < C=C(O)/C=C(/[O-])CCN < C/C(O)=C/C([O-])=C\CN
0.0, 14.7, 15.8, 25.1, 30.2

C=C(CCN)CCO < NCCC1(CO)CC1 < CC1(CCN)CCO1
0.0, 6.1, 6.9